Isomers, calculated energies in kcal/mol (electronic energies, gas phase; best shapes found; ±0.6 kcal/mol)

CC(CSP)NC=O  0.0
C[C@@H](N)[C@H](C=O)SP  15.1
C=C[C@@H](SP)[C@@H](N)O  20.9
C[C@H]1N[C@@H](O)[C@@H]1SP  24.0
C[C@H]1[NH2+][C@@H](O)[C-]1SP  72.7